Loss of hydrogen fluoride, calculated barrier and reaction energy (gas phase, no zero-point energy; products apart; closed-shell steps only)

(barrier, reaction energy; kcal/mol)
CCC1=CCNC1(C)F>>CCC1=CCN=C1C.F  31.4 ± 0.6  6.0 ± 0.6
O=CC/C(F)=N/O>>F.O=CCC#[N+][O-]  47.4 ± 0.5  23.6 ± 0.5
CONC(N)(F)CF>>CO/N=C(/N)CF.F  32.9 ± 0.6  3.6 ± 0.6
O/N=C\CC(F)F>>F.O/N=C\C=C\F  66.5 ± 0.5  18.6 ± 0.5
CCCO[C@](F)(S)[C@H](C)O>>CCCOC(=S)C(C)O.F  37.6 ± 0.7  1.6 ± 0.7
N=C1CN=C(CF)C1O>>C=C1N=CC(=N)C1O.F  88.9 ± 0.7  8.7 ± 0.6
C/C(F)=N\O>>C=C=NO.F  82.1 ± 0.4  32.8 ± 0.3
O=C1CCCC(F)(Cl)C1=O>>F.O=C1CCC=C(Cl)C1=O  67.2 ± 0.7  8.7 ± 0.7
C=C1CP[C@H](C)[C@@]1(N)F>>C=C1CPC(C)=C1N.F  37.4 ± 0.6  8.5 ± 0.7
CP(C)/C(CC(F)F)=N\O>>CP(C)C(/C=C/F)=N\O.F  69.7 ± 0.7  21.3 ± 0.7
NC/C(F)=N/O>>F.O/N=C1/CN1  69.3 ± 0.5  37.7 ± 0.4
CC(C)C(F)(Cl)CC=N>>CC(C)/C(Cl)=C/C=N.F  58.6 ± 0.6  10.4 ± 0.6
C/C(=N/O)C(F)F>>C/C(=C\F)N=O.F  49.2 ± 0.5  29.3 ± 0.5
O/N=C\CC(F)(F)F>>F.O/N=C\C=C(F)F  72.6 ± 0.6  27.6 ± 0.6
O/N=C(\CCl)CC(F)F>>F.O/N=C(/C=C/F)CCl  67.5 ± 0.6  20.0 ± 0.6